Calculated reaction path (gas phase, electronic energies; ±0.5 kcal/mol)

C=C(Cl)C(=N)SC → CSC1=C(Cl)CN1 (ring closure (ring of 4))

Reactant (Å):
C -0.033 1.945 0.564
C -0.280 0.672 0.855
Cl 0.386 -0.076 2.268
C -1.151 -0.189 0.014
N -2.335 0.210 -0.234
S -0.521 -1.737 -0.566
C 1.245 -1.409 -0.747
H 0.592 2.557 1.195
H -0.483 2.375 -0.318
H -2.805 -0.436 -0.869
H 1.713 -1.227 0.215
H 1.663 -2.311 -1.187
H 1.413 -0.573 -1.420

Transition state (Å), 45.3 kcal/mol above it:
C -0.572 1.965 0.575
C -0.006 0.696 0.865
Cl 1.106 0.337 2.118
C -0.808 -0.138 0.116
N -1.902 0.631 -0.162
S -0.629 -1.757 -0.473
C 1.158 -1.846 -0.721
H -0.734 2.704 1.355
H -0.517 2.356 -0.431
H -2.209 0.504 -1.138
H 1.680 -1.719 0.222
H 1.360 -2.838 -1.117
H 1.478 -1.095 -1.437

Product (Å), at 17.5 kcal/mol:
C -0.847 1.912 0.391
C 0.168 0.819 0.588
Cl 1.579 0.724 1.539
C -0.630 -0.062 -0.047
N -1.713 0.858 -0.245
S -0.687 -1.722 -0.524
C 1.069 -2.125 -0.430
H -1.291 2.322 1.296
H -0.569 2.707 -0.299
H -1.904 1.040 -1.226
H 1.424 -2.084 0.594
H 1.161 -3.139 -0.808
H 1.644 -1.449 -1.057

Changing bonds at start, saddle and product (Å; atoms numbered as listed): C1–N5 2.99, 2.02, 1.51